Lowest calculated barriers found (gas phase, no zero-point energy; reactants and products apart; closed-shell steps only; machine-learned potential)

# C=CP(N)CC.NOC1(O)CN1
  CC/P=C\CNCC(=O)ON.N   Ea = 39.9 ± 0.8 kcal/mol, ΔE = -18.3 ± 0.8 kcal/mol
# CO[C@](F)(N=O)[C@@]1(O)CN1
  CO/C(F)=N\O.O=C1CN1   Ea = 42.0 ± 0.7 kcal/mol, ΔE = 7.2 ± 0.7 kcal/mol
  COC(F)(N=O)C(=O)CN   Ea = 42.8 ± 0.7 kcal/mol, ΔE = -16.1 ± 0.7 kcal/mol
  CO/C(F)=N/O.OC1=NC1   Ea = 44.7 ± 0.7 kcal/mol, ΔE = 11.0 ± 0.7 kcal/mol
  CN=O.O=C(F)C1(O)CN1   Ea = 58.1 ± 0.7 kcal/mol, ΔE = -6.6 ± 0.7 kcal/mol
  COC(F)(N=O)C1=NC1.O   Ea = 67.3 ± 0.7 kcal/mol, ΔE = 27.3 ± 0.7 kcal/mol  (loss of water)
# C/C=C(F)/C(F)=C(/C)CC
  C/C=C(C)/C(F)=C(/F)CC   Ea = 42.4 ± 0.7 kcal/mol, ΔE = 3.0 ± 0.7 kcal/mol  ([1,5] hydrogen shift)
  C=C(CC)/C(F)=C(/F)CC   Ea = 76.6 ± 0.7 kcal/mol, ΔE = 4.8 ± 0.7 kcal/mol  ([1,5] hydrogen shift)
  C=C/C(F)=C(\F)C(C)CC   Ea = 87.3 ± 0.7 kcal/mol, ΔE = 2.4 ± 0.7 kcal/mol  ([1,5] hydrogen shift)
  CC=C=C(F)/C(C)=C\C.F   Ea = 87.6 ± 0.7 kcal/mol, ΔE = 27.7 ± 0.7 kcal/mol  (loss of hydrogen fluoride)
  CCC1(F)CCC(C)=C1F   Ea = 96.7 ± 0.7 kcal/mol, ΔE = -19.1 ± 0.7 kcal/mol
# C=CC(N)S/N=C(\C)SC
  C=CC=N.CS/C(C)=[NH+]/[S-]   Ea = 27.5 ± 0.7 kcal/mol, ΔE = 27.8 ± 0.7 kcal/mol
# OC(O)C1C=CP1Cl
  OC(O)/C=C/C=P/Cl   Ea = 20.7 ± 0.6 kcal/mol, ΔE = 0.1 ± 0.6 kcal/mol  (ring opening)
  OC(O)/C=C\C=P\Cl   Ea = 23.0 ± 0.6 kcal/mol, ΔE = 1.7 ± 0.6 kcal/mol  (ring opening)
  ClP1C=CC1.O=CO   Ea = 38.2 ± 0.6 kcal/mol, ΔE = 1.6 ± 0.6 kcal/mol  (loss of formic acid)
  O.O=CC1C=CP1Cl   Ea = 47.6 ± 0.6 kcal/mol, ΔE = 10.1 ± 0.6 kcal/mol  (loss of water)
  O[C@H]1O[C@@H]2CP(Cl)[C@H]12   Ea = 66.5 ± 0.6 kcal/mol, ΔE = 9.9 ± 0.6 kcal/mol
  Cl.OC(O)C1=CC=P1   Ea = 67.8 ± 0.6 kcal/mol, ΔE = 61.7 ± 0.6 kcal/mol  (loss of hydrogen chloride)
# CC(N)(F)[SiH3].O=C=C1CC1F
  C[C@](N)(F)[SiH2][C@]1(C=O)C[C@H]1F   Ea = 29.9 ± 0.9 kcal/mol, ΔE = -43.8 ± 0.8 kcal/mol  (addition)
# CC[C@H](O)[C@@]1(C)C[C@H]1[SiH3]
  C=C[C@@](C)([SiH3])[C@@H](O)CC   Ea = 65.1 ± 2.1 kcal/mol, ΔE = -1.4 ± 0.6 kcal/mol
  CC[C@H](O)[C@@H](C)CC=[SiH2]   Ea = 69.3 ± 2.1 kcal/mol, ΔE = 16.0 ± 0.6 kcal/mol
  CCC(O)C(C)(C)C=[SiH2]   Ea = 72.7 ± 2.1 kcal/mol, ΔE = 13.3 ± 0.6 kcal/mol
  CCC(O)/C(C)=C\C[SiH3]   Ea = 82.1 ± 2.2 kcal/mol, ΔE = -4.9 ± 0.6 kcal/mol
# C#C[SiH2]Cl
  C=C=[SiH]Cl   Ea = 63.4 ± 0.3 kcal/mol, ΔE = 25.5 ± 0.3 kcal/mol  ([1,3] hydrogen shift)
  Cl[SiH]1C=C1   Ea = 78.7 ± 2.0 kcal/mol, ΔE = 6.4 ± 0.3 kcal/mol
  [SiH2]=C=CCl   Ea = 80.2 ± 0.3 kcal/mol, ΔE = 57.5 ± 0.3 kcal/mol  ([1,3] shift of a group)
  ClC1=C[SiH2]1   Ea = 100.6 ± 0.3 kcal/mol, ΔE = 43.4 ± 0.3 kcal/mol